Loss of acetaldehyde, calculated barrier and reaction energy (gas phase, electronic energies; products apart; closed-shell steps only; machine-learned potential, ±0.6 kcal/mol)

(barrier, reaction energy; kcal/mol)
C=COC(S)=C=CC → CC=C=C=S.CC=O: 30, -1
C=COC(C)(CC)CP → CC/C(C)=C/P.CC=O: 43, +5
C=C=C(CN)C(C)O → CC#CCN.CC=O: 45, +14
C=COC(C)(CC)CP → C/C=C(\C)CP.CC=O: 45, +5
C=COC(C)(CC)CP → CC/C(C)=C\P.CC=O: 46, +5
C[C@@H](O)N[C@@]1(C)CO1 → CC1(N)CO1.CC=O: 47, +15
C/C=N/COCC → C=NCC.CC=O: 47, +10
C=COC(C)(CC)CP → C=C(CC)CP.CC=O: 50, +7
CCOC1CNC=C=C1OC → CC=O.COC1=CCNC=C1: 53, -30
CC(=N)[C@@H](N)[C@@H](C)O → CC(=N)CN.CC=O: 84, +18
CO[C@@](C)(C#CCl)[C@H](C)O → CC=O.COC(C)C#CCl: 92, +17
CC(=O)C1(O)CC1(C)C → CC1(C)CC1=O.CC=O: 102, +33